Calculated reaction energies (gas phase, no zero-point energy; products apart; ±0.6 kcal/mol)

Reactant: CC1=C(C#N)C(C)N1
Product: C/C=C(\C#N)C(C)=N
Reaction energy: -14.5 kcal/mol

Reactant: CC1=C(C#N)C(C)N1
Product: C/C=C(/C#N)C(C)=N
Reaction energy: -11.3 kcal/mol

Reactant: CC1=C(C#N)C(C)N1
Product: C=CNC(C)=C=C=N
Reaction energy: +27.5 kcal/mol

Reactant: CC1=C(C#N)C(C)N1
Product: C=C1[NH2+]C(C)[C-]1C#N
Reaction energy: +40.7 kcal/mol

Reactant: CC1=C(C#N)C(C)N1
Product: C.CC1=NC=C1C#N
Reaction energy: +51.0 kcal/mol

* * *

Reactant: C/C=N/[C@]12CC[C@@]1(C)S2
Product: C=C1CC/C(=N/CC)S1
Reaction energy: -21.8 kcal/mol

Reactant: C/C=N/[C@]12CC[C@@]1(C)S2
Product: C/C=N/C1=CCC1(C)S
Reaction energy: +5.8 kcal/mol

Reactant: C/C=N/[C@]12CC[C@@]1(C)S2
Product: C=CN[C@]12CC[C@@]1(C)S2
Reaction energy: +7.1 kcal/mol

* * *

Reactant: NCC1=C(N)C(Cl)(CN)CN1
Product: NCC1=C(N)C(Cl)(CN)NC1
Reaction energy: -4.8 kcal/mol

Reactant: NCC1=C(N)C(Cl)(CN)CN1
Product: C=N.NCC1(Cl)C[NH2+][C-]=C1N
Reaction energy: +77.2 kcal/mol

Reactant: NCC1=C(N)C(Cl)(CN)CN1
Product: NC[C@]1(Cl)CN[C@]2(CN)N[C@H]12
Reaction energy: +14.9 kcal/mol

Reactant: NCC1=C(N)C(Cl)(CN)CN1
Product: N=C=C(CN)NCC(Cl)CN
Reaction energy: +30.1 kcal/mol